Loss of hydrogen cyanide: 6 computed examples (gas phase, no zero-point energy; products apart; closed-shell steps only; from a machine-learned potential, ±0.6 kcal/mol)

(reaction energy, barrier; kcal/mol)
C=NNCC(C)(S)N=C → C#N.C=NC(C)(S)CN: -13.7, 60.5
CCOC(C)([SiH3])C=N → C#N.CCOC(C)[SiH3]: 10.8, 101.3
CC(C)CN(N)C(O)(Br)C#N → C#N.CC(C)CN(N)C(=O)Br: -3.9, 40.6
C=NNC(=C)OC → C#N.COC(C)=N: -31.1, 30.9
C/C(O)=N/C(C#N)C(O)=S → C#N.CC(=O)/N=C/C(O)=S: 17.1, 45.8
CC(=S)C(=C=O)NC=N → C#N.CC(=S)C(=N)C=O: 13.9, 59.9